Computed reactions, easiest found (gas phase, electronic energies; reactants and products apart; ±0.6 kcal/mol)

product, barrier, reaction energy (kcal/mol)

**C=[N+](C)[O-].N#C/C=C/S**
CN1CN=C(/C=C/S)O1	12.3	-25.4  ([3+2] cycloaddition)
CN1C[C@@H](S)[C@H](C#N)O1	13.9	-25.4  ([3+2] cycloaddition)
C=NC.N#C/C=C/SO	39.7	-22.4
C=NO.CS/C=C/C#N	55.0	-11.0